Computed reactant, transition state and product (gas phase, electronic energies; ±3 kJ/mol)

OC[N+]#C[SiH3] → C1=NC[OH+][SiH2]1

Reactant (Å):
C 0.4 -0.0 -0.6
N -0.1 -0.2 0.4
Si 1.3 0.3 -2.2
H 0.3 0.0 -3.2
H 1.7 1.7 -2.1
H 2.4 -0.7 -2.2
C -0.8 -0.4 1.7
O -1.8 0.5 1.7
H -1.1 -1.5 1.7
H -0.0 -0.2 2.5
H -2.3 0.4 2.5

Transition state (Å), 205 kJ/mol above it:
C 0.6 -0.2 -0.5
N 0.5 -0.8 0.5
Si 0.6 0.8 -2.0
H -0.0 0.2 -3.1
H 1.5 1.9 -2.0
H 1.6 -0.5 -1.3
C -0.5 -0.6 1.5
O -1.3 0.4 1.1
H -1.0 -1.5 1.7
H 0.1 -0.3 2.4
H -2.0 0.6 1.8

Product (Å), at -58 kJ/mol:
C 1.2 -0.7 -0.5
N 0.8 -1.1 0.7
Si 0.1 0.7 -1.2
H -0.7 0.3 -2.3
H 0.7 2.0 -1.2
H 2.0 -1.2 -0.9
C -0.3 -0.5 1.3
O -0.8 0.6 0.3
H -1.2 -1.2 1.4
H -0.1 0.0 2.2
H -1.6 1.1 0.5

Changing bonds at start, saddle and product (Å; atoms numbered as listed): Si3–H6 1.46, 1.74, 2.68; C1–H6 2.64, 1.31, 1.08; Si3–O8 5.01, 3.63, 1.75


CN[SiH](O)CCC(=N)CS → CN[Si@H]1CC[C@@](N)(CS)O1

Reactant (Å):
C -2.6 0.0 -2.5
N -1.9 0.4 -1.3
Si -0.5 1.4 -1.3
O 0.6 0.8 -2.3
C 0.1 1.6 0.4
C 0.2 0.3 1.3
C 1.2 -0.8 0.9
N 1.7 -0.8 -0.2
C 1.4 -1.8 2.0
S 2.7 -1.1 3.1
H -3.2 -0.9 -2.3
H -3.2 0.8 -2.9
H -1.8 -0.2 -3.3
H -2.5 0.6 -0.5
H -0.7 2.8 -1.9
H 1.2 0.1 -1.9
H -0.5 2.3 0.9
H 1.1 2.0 0.4
H 0.3 0.5 2.3
H -0.8 -0.2 1.3
H 2.4 -1.6 -0.3
H 0.5 -2.0 2.5
H 1.8 -2.7 1.5
H 2.4 -1.9 4.1

Transition state (Å), 176 kJ/mol above it:
C -2.9 -0.4 -1.8
N -2.3 0.6 -0.9
Si -0.6 1.1 -1.3
O 0.3 -0.1 -1.7
C -0.0 1.7 0.4
C 0.3 0.5 1.2
C 1.4 -0.4 0.7
N 2.3 0.1 -0.1
C 1.6 -1.7 1.2
S 2.7 -1.6 2.7
H -3.7 -1.0 -1.3
H -3.4 0.1 -2.7
H -2.2 -1.1 -2.3
H -2.9 1.3 -0.6
H -0.7 2.3 -2.2
H 2.0 0.9 -0.7
H -0.8 2.3 0.9
H 0.8 2.4 0.3
H 0.6 0.7 2.2
H -0.6 -0.2 1.3
H 3.0 -0.5 -0.5
H 0.6 -2.1 1.6
H 2.0 -2.4 0.5
H 2.4 -2.8 3.2

Product (Å), at -16 kJ/mol:
C -2.9 -0.2 -2.2
N -2.2 0.4 -1.1
Si -0.6 0.7 -1.1
O 0.5 -0.5 -0.7
C -0.1 1.8 0.4
C 0.5 0.8 1.3
C 1.2 -0.3 0.5
N 2.6 0.1 0.2
C 1.3 -1.7 1.2
S 2.2 -1.6 2.7
H -3.0 -1.3 -2.1
H -3.9 0.2 -2.3
H -2.4 -0.0 -3.1
H -2.7 0.3 -0.2
H -0.2 1.2 -2.5
H 2.6 1.1 -0.2
H -0.9 2.4 0.8
H 0.7 2.5 0.1
H 1.2 1.2 2.1
H -0.3 0.3 1.8
H 3.0 -0.5 -0.4
H 0.3 -2.0 1.4
H 1.8 -2.4 0.5
H 1.7 -2.6 3.3

Bond lengths, start to saddle to product (Å; atoms in order): O4–H16 0.97, 2.21, 2.69; O4–C7 3.63, 2.64, 1.44; N8–H16 1.94, 1.02, 1.01


CCCNOC(C)=N → CC(N)=O.CCC=N

Reactant (Å):
C -2.1 1.9 1.2
C -0.8 1.6 0.5
C -0.9 0.4 -0.4
N 0.3 0.0 -1.1
O 1.3 -0.2 -0.1
C 1.8 -1.5 -0.1
C 1.3 -2.5 -1.1
N 2.7 -1.8 0.8
H -2.4 1.1 1.8
H -2.1 2.8 1.8
H -2.9 2.0 0.5
H -0.0 1.5 1.2
H -0.5 2.5 -0.1
H -1.7 0.5 -1.2
H -1.2 -0.5 0.2
H 0.7 0.8 -1.6
H 1.5 -2.1 -2.1
H 0.2 -2.6 -1.0
H 1.8 -3.4 -1.0
H 2.9 -1.0 1.3

Transition state (Å), 148 kJ/mol above it:
C -1.5 1.4 1.8
C -0.6 1.7 0.6
C -0.6 0.6 -0.4
N 0.2 0.7 -1.6
O 1.8 -0.3 -1.1
C 1.4 -1.4 -0.6
C 1.1 -2.6 -1.4
N 0.9 -1.4 0.7
H -1.2 0.4 2.3
H -1.5 2.2 2.5
H -2.6 1.2 1.4
H 0.4 1.8 0.9
H -1.0 2.6 0.1
H -1.6 0.2 -0.7
H -0.3 -0.4 0.1
H 0.8 1.4 -1.5
H 1.9 -2.7 -2.1
H 0.2 -2.3 -2.0
H 0.9 -3.4 -0.8
H 1.3 -0.5 1.1

Product (Å), at -179 kJ/mol:
C -1.4 1.6 1.1
C -0.8 2.0 -0.3
C -1.3 1.0 -1.3
N -0.6 0.3 -2.1
O 1.8 -0.1 -0.0
C 1.4 -1.3 0.2
C 1.2 -2.3 -0.9
N 1.0 -1.7 1.5
H -1.0 0.6 1.4
H -1.0 2.3 1.9
H -2.4 1.6 1.1
H 0.3 2.0 -0.2
H -1.2 3.0 -0.5
H -2.4 1.0 -1.4
H 0.8 -2.6 1.7
H 0.4 0.5 -1.8
H 2.2 -2.4 -1.4
H 0.5 -2.0 -1.6
H 1.0 -3.3 -0.5
H 1.2 -1.0 2.2

Changing bonds at start, saddle and product (Å; atoms numbered as listed): C3–H15 1.09, 1.19, 5.16; N4–O5 1.44, 2.01, 3.14; N8–H15 4.14, 1.63, 1.00